Lowest calculated barriers found (electronic energies, gas phase; products apart, ions in contact; from a machine-learned potential)

product, reaction energy, barrier (kcal/mol)

From OCCSC#CF
C=CO.FC=C=S	0 ± 1	37 ± 1
FC1[C]SCCO1	-5 ± 1	54 ± 1
OC/C=[S+]\[C-]=C\F	+16 ± 1	59 ± 1
C=O.CSC#CF	+19 ± 1	96 ± 1
From C[C@H](S)OC[C@@H]1CC=C1N
CC=S.NC1=CCC1CO	+18 ± 1	40 ± 1
C.NC1=CCC1COC=S	+9 ± 1	90 ± 2
CC(S)OCCCC=C=N	+3 ± 1	97 ± 1
From C#CCC([O-])(O)SC
C#CCC(=O)[O-].CS	-19 ± 1	1 ± 1
C#C/C=C(\[O-])SC.O	-13 ± 1	27 ± 1
CSC(=O)CO.[C-]#C	+34 ± 1	63 ± 1
C#CCC(=O)[S-].CO	-13 ± 1	77 ± 1